Isomers, calculated energies in eV (electronic energies, gas phase; best shapes found; ±0.02 eV)

CN(CS)C1N=N1  0.00
CN1CSN2NC12  0.18
C[NH+](C[S-])C1N=N1  1.18

CO[C@@H]1CN=C[C@@H]1S  0.00
COC1CC=[N+]([S-])C1  0.42
CO/C(C)=C/C=N/S  0.55
COC1C=CN(S)C1  0.60
COC/C=C\C=N\S  0.93
COC1C=CN=[SH]C1  1.58

C=C(C)/C(C=O)=C(\C)CC  0.00
C=C(C)/C(C=O)=C(/C)CC  0.03
CC(C)=C1[C@@H]2CC[C@@]1(C)O2  0.58
C=C(C)C1=COC1(C)CC  0.65

CCC(=O)C(C)C(=O)C=O  0.00
CC/C(O)=C(/C)C(=O)C=O  0.26
CC1=C(C=O)OCCC1O  0.33
C=C(O)/C(C)=C(/C=O)OC  1.10
CCC(=O)/C(C)=C1\OC1O  1.13

CC(=N)C(C)N(C)CCO  0.00
C/C(N)=C(\C)N(C)CCO  0.00
C[C-]1[NH+](C)CCOC1(C)N  1.81
C=C([NH3+])[C-](C)N(C)CCO  2.32

CC/C(P)=C(/C=O)ON  0.00
CC/C(P)=C(\C=O)ON  0.02
C/C=C(P)\C(=C/O)ON  0.40
C=C/C(P)=C(\CO)ON  0.45

C=C(C)C(O)/C(=C\C)CN  0.00
C/C=C(/CN)C(O)C1CC1  0.31
CC[C@@]1(CN)O[C@H]1C1CC1  0.73

C[C@@H]1C(=S)CN[C@@H]1F  0.00
C[C@@H]1[C@@H]2S[C@@H]2N[C@@H]1F  0.03
CC1=C(S)CNC1F  0.06
C/C=C(\S)C/N=C/F  0.72
C/C=C(/S)C/N=C\F  0.77
CC1=C([S-])C[NH2+]C1F  1.26
C[C@H]1[C@@H](F)N2C[C@@]12S  1.58

ClCCC1C[Cl+]1  0.00
ClCC1C[Cl+]C1  0.16
Cl[CH+]CCCCl  0.18
ClC[CH+]CCCl  0.56

CC1(C)CCC(C)(F)C1=O  0.00
C[C@@]12CC[C@@](C)(F)[C@]1(O)C2  0.65
CC(C)=CCC(C)(F)C=O  0.89
C=C(C)CCC(C)(F)C=O  0.99
C=C(F)CCC(C)(C)C=O  1.03
C=CC(C)(F)C(O)=C(C)C  1.36
C=CC(C)(C)/C(O)=C(/C)F  1.49